Loss of methane: 6 computed examples (electronic energies, gas phase; products apart; closed-shell steps only; from a machine-learned potential)

barrier, reaction energy in kJ/mol
C[C@@H](O)O[C@](C)(O)C=N → C.CC(O)(C=N)OC=O: 347 ± 3, +6 ± 3
CCCC/N=C(/C)NO → C.CCCCN=C=NO: 378 ± 3, +90 ± 3
COC(C)(S)B1CCC=C1F → C.COC(=S)B1CCC=C1F: 285 ± 3, +31 ± 3
CCC(C)(N)/N=N\S → C.CC/C(N)=N/N=S: 259 ± 3, +48 ± 9
CCC(C)=C1CCCC1 → C.C=C(C)C1=CCCC1: 336 ± 2, +61 ± 2
C=CC(OC(C)=N)c1ccccc1 → C.C=CC(OC#N)c1ccccc1: 448 ± 4, +105 ± 4